Isomers by computed energy, kcal/mol (electronic energies, gas phase; best shapes found; from a machine-learned potential, ±0.5 kcal/mol)

| isomer | energy |
|---|---|
| NN/C=C\C=O | 0.0 |
| NNC1=CC1O | 47.1 |
| NNC1[C@H]2O[C@H]12 | 72.0 |

| isomer | energy |
|---|---|
| C=C/C=C(C)\N=N\C(=C)C | 0.0 |
| C=C=C/C(C)=N\NC(=C)C | 14.2 |
| C=C=C/C(C)=[NH+]\[N-]C(=C)C | 28.3 |

| isomer | energy |
|---|---|
| C[C@H]1OCC[C@@H](S)O1 | 0.0 |
| CCOC(C)OC=S | 7.1 |
| CC(O)OCCC=S | 11.5 |

| isomer | energy |
|---|---|
| C[C@H]1CO[C@H](C)S1 | 0.0 |
| COC(C)CC=S | 21.5 |
| C=CSC(C)OC | 22.4 |